Partners for C#CCN=C=S: lowest calculated barriers found (electronic energies, gas phase; relative to separate molecules)

methylborane: CB/C=C/CN=C=S, barrier -2 ± 1 kcal/mol, ΔE -55 ± 1 kcal/mol
ozone: S=C=NCC1=COOO1, barrier 8 ± 1 kcal/mol, ΔE -64 ± 1 kcal/mol
acetic acid: C#CCNC(=S)OC(C)=O, barrier 17 ± 1 kcal/mol, ΔE -8 ± 1 kcal/mol
cyclopentadiene: S=C=NCC1=C[C@H]2C=C[C@@H]1C2, barrier 19 ± 1 kcal/mol, ΔE -37 ± 1 kcal/mol
furan: S=C=NCC1=C[C@H]2C=C[C@@H]1O2, barrier 25 ± 1 kcal/mol, ΔE -16 ± 1 kcal/mol
nitrone: C#CCN(C#[S+])CN(C)[O-], barrier 27 ± 2 kcal/mol, ΔE 24 ± 2 kcal/mol
methanethiol: C#CC/N=C(/S)SC, barrier 30 ± 1 kcal/mol, ΔE -5 ± 1 kcal/mol
ethanol: C#CCNC(=S)OCC, barrier 31 ± 1 kcal/mol, ΔE -22 ± 1 kcal/mol
hydroxylamine: C#CC/N=C(/S)NO, barrier 31 ± 1 kcal/mol, ΔE -3 ± 1 kcal/mol
phenol: O[C@@]12C=C[C@@H](C=C1)C=C2CN=C=S, barrier 35 ± 1 kcal/mol, ΔE -7 ± 1 kcal/mol
silane: C#CCN([SiH3])C=S, barrier 36 ± 1 kcal/mol, ΔE -32 ± 1 kcal/mol
aniline: NC1=C[C@H]2C=C[C@@H]1C=C2CN=C=S, barrier 36 ± 1 kcal/mol, ΔE -10 ± 1 kcal/mol
hydrogen sulfide: C#CCN(S)[C]S, barrier 47 ± 1 kcal/mol, ΔE 37 ± 1 kcal/mol